Substituent effects on [R]CBr with 2-methoxybutadiene (addition), computed (gas phase, electronic energies; relative to separate molecules; closed-shell steps only; lowest routes found; machine-learned potential)

R = dimethylamino: C=CC(=C)OC.CN(C)CBr → C/C=C(\CC(Br)N(C)C)OC

| R | barrier (kJ/mol) | reaction energy (kJ/mol) |
|---|---|---|
| mercapto | 224 ± 9 | -95 ± 3 |
| chloro | 225 ± 9 | -104 ± 3 |
| trifluoromethyl | 228 ± 4 | -99 ± 4 |
| acetamido | 229 ± 9 | -99 ± 4 |
| dimethylamino | 231 ± 9 | -97 ± 3 |